Lowest calculated barriers found (electronic energies, gas phase; reactants and products apart; closed-shell steps only)

reaction, barrier, reaction energy (kcal/mol)
SC1=NS1>>S=C=NS,24.5 ± 2.0,-26.5 ± 0.3
SC1=NS1>>N#CSS,31.9 ± 2.2,-34.0 ± 0.3
SC1=NS1>>N=C1SS1,42.9 ± 2.0,-21.5 ± 0.3
BC(BC)(C=C)C(O)O>>BC(C=C)(C=O)[BH-](C)[OH2+],46.4 ± 0.6,-10.2 ± 0.6
C[BH2-]C(C=[N+](C)C)C(C)C>>CBC(CN(C)C)C(C)C,7.9 ± 0.7,-12.5 ± 0.7
C[BH2-]C(C=[N+](C)C)C(C)C>>CBC(CC(C)C)N(C)C,14.7 ± 0.7,-13.0 ± 0.7
NNC(O)C=S.O=c1so/c(=N/O)s1>>NN[C@@H](O)[C@H](S)[C@@]1(N=O)OSC(=O)S1,33.9 ± 1.0,-7.3 ± 1.0
NNC(O)C=S.O=c1so/c(=N/O)s1>>NN[C@@H](C=S)O[C@@]1(O)SO/C(=N/O)S1,49.3 ± 1.0,3.6 ± 1.0
BC(C=C)C(=C)F>>BF.C=C=CC=C,25.3 ± 0.5,-10.4 ± 0.5
BC(C=C)C(=C)F>>B[C@@H]1[C@H]2CC[C@@]12F,66.2 ± 2.1,8.2 ± 0.5
CO/C=C/CN.NC(N)OCS>>COC[C@@H](CN)N[C@@H](N)OCS,60.5 ± 0.8,-14.0 ± 0.8
CO/C=C/CN.NC(N)OCS>>COC(CCN)C(N)(N)OCS,97.4 ± 0.8,-22.5 ± 0.8